Lowest calculated barriers found (gas phase, electronic energies; products apart; ±0.6 kcal/mol)

Start: COC(C)(C)N=C=CO

| product | reaction energy (kcal/mol) | barrier (kcal/mol) | kind |
|---|---|---|---|
| C=C(C)OC.N#CCO | -9 | 34 |  |
| C=O.CC(C)=N/C=C/O | -5 | 39 | loss of formaldehyde |

Start: CSNC(N)C#N

| product | reaction energy (kcal/mol) | barrier (kcal/mol) | kind |
|---|---|---|---|
| CS/N=C/C#N.N | 11 | 52 | loss of ammonia |
| C=S.N#CC(N)N | 17 | 60 |  |